Lowest calculated barriers found (electronic energies, gas phase; reactants and products apart; machine-learned potential, ±3 kJ/mol)

# C=C=CN(P)N=C
→ C=C[CH-][N+](=P)N=C: barrier 97 kJ/mol, ΔE = -18 kJ/mol  ([1,4] hydrogen shift)
→ C#N.C=C/C=N/P: barrier 151 kJ/mol, ΔE = -133 kJ/mol  (loss of hydrogen cyanide)
→ C#N.C=C/C=N\P: barrier 164 kJ/mol, ΔE = -121 kJ/mol  (loss of hydrogen cyanide)
→ C=C=C[N-][N+](=C)P: barrier 191 kJ/mol, ΔE = 77 kJ/mol  ([1,2] shift of a group)

# CNSN(C)O.NC(=S)C(=O)O
→ CNSN(C)OC(N)(S)C(=O)O: barrier 144 kJ/mol, ΔE = -20 kJ/mol  (addition)
→ CN(O)SN(C)SC(N)=C(O)O: barrier 149 kJ/mol, ΔE = 54 kJ/mol  (addition)

# BrC1=CCN1.C/N=C(/Cl)C=N
→ C/N=C(/Cl)[C@@H](N)[C@@H]1CN=C1Br: barrier 84 kJ/mol, ΔE = -141 kJ/mol  (addition)
→ C/N=C(/Cl)[C@@H](N)[C@]1(Br)C=CN1: barrier 138 kJ/mol, ΔE = -108 kJ/mol  (addition)
→ C=N[C@@](Cl)(C=N)[C@H]1CN[C@@H]1Br: barrier 140 kJ/mol, ΔE = -140 kJ/mol  (addition)
→ C/N=C(/Cl)C(N)N1CC=C1Br: barrier 170 kJ/mol, ΔE = -84 kJ/mol  (addition)
→ CN[C@@](Cl)(C=N)[C@]1(Br)C=CN1: barrier 171 kJ/mol, ΔE = -86 kJ/mol  (addition)